Loss of chloride: 6 computed examples (gas phase, no zero-point energy; relative to the pair in contact; products in contact; from a machine-learned potential)

reaction energy, barrier in kcal/mol
COCC(C)Cl.[Br-] → Br.C/C=C/OC.[Cl-]: 30.5 ± 0.5, 38.0 ± 0.5
C[S-].Fc1ccc(CCCl)cc1 → C=Cc1ccc(F)cc1.CS.[Cl-]: -8.6 ± 0.8, 19.6 ± 0.9
C[S-].ClCCCCl → C=CCCl.CS.[Cl-]: -16.2 ± 0.5, 17.3 ± 0.5
CC(Cl)CO.[Br-] → Br.C/C=C\O.[Cl-]: 19.4 ± 0.5, 40.5 ± 0.4
C#CCCCCl.[BH4-] → B.C#CCCC.[Cl-]: -11.5 ± 0.5, 19.4 ± 0.5
CC(Cl)c1cccs1.O=P([O-])(O)O → C=Cc1cccs1.O=P(O)(O)O.[Cl-]: 7.9 ± 0.9, 31.4 ± 0.9